Isomers, calculated energies in kcal/mol (gas phase, no zero-point energy; best shapes found; ±0.6 kcal/mol)

C=N[C@@]1(C)CCO[C@@H]1C  0
C=N/C(=C/CC)C(C)O  7
C=NC(=C)C(C)OCC  16
CCOC(C)C1=NCC1  17

---

CC(=C=O)CF  0
C[C@@H]1C(=O)[C@H]1F  26
CC1=C(O)C1F  31
CC1(F)C=C1O  32

---

CC1=C(C)SCC=C1  0
C=C1SCCC=C1C  1
CC1=CCCC12CS2  1
C=C/C=C(/C)C(=C)S  21

---

C/C(Br)=C\C(C)(N)F  0
CC(=N)[C@H](F)[C@@H](C)Br  1
C[C@@H](Br)[C@@H]1N[C@@]1(C)F  14
C[C@@]1(F)N[C@H]1CCBr  17

---

Cc1cc(S)no1  0
N=C(S)C1CC1=O  18
C=C1CC(=S)NO1  23
C=C1C=C(S)NO1  31
C=C1C=C([S-])[NH2+]O1  45

---

CC1S[SiH2]CN=C1S  0
C[C@@H]1S[C@@H]([SiH3])NC1=S  12
C[C@@H]1S[C@@H]([SiH3])N=C1S  18
CCSC([SiH3])N=C=S  23
C[C@@H]1S[C@]1(S)/N=C\[SiH3]  45
CC(=S)C(S)/N=C\[SiH3]  48
CC(S)(C=S)/N=C\[SiH3]  50